Easiest reactions found, calculated (gas phase, no zero-point energy; products apart; closed-shell steps only)

product, barrier, reaction energy (kJ/mol)

Start: N=CCC(F)(F)F
N/C=C/C(F)(F)F	268 ± 2	0 ± 2  ([1,3] hydrogen shift)
F.N=CC=C(F)F	302 ± 2	120 ± 2  (loss of hydrogen fluoride)
C=C(F)F.N=CF	383 ± 2	143 ± 2
C#N.CC(F)(F)F	424 ± 2	22 ± 2  (loss of hydrogen cyanide)
N=CC(F)(F)CF	475 ± 2	70 ± 2

---

Start: N=CCOc1ccccc1
C=CNC1C=CC=CC1=O	207 ± 3	62 ± 3  ([3,3] sigmatropic shift)
C1=CCC2(C=C1)N=CCO2	315 ± 3	62 ± 3
C#N.COc1ccccc1	355 ± 3	38 ± 3  (loss of hydrogen cyanide)

---

Start: N=C(N)Cc1ccc(N)cc1
N.N#CCc1ccc(N)cc1	276 ± 3	44 ± 3  (loss of ammonia)
N=C(N)[C@H]1[C@@H]2C=C(N)C=C[C@@H]21	344 ± 9	148 ± 3
Cc1ccc(N)cc1.N=C=N	408 ± 3	97 ± 3
Cc1ccc(N)cc1.N#CN	427 ± 3	82 ± 3

---

Start: CC(C)(C)CC(=N)c1ccc(F)cc1
CC(C)(C)CC#N.Fc1ccccc1	424 ± 4	24 ± 4
CC(C)(C)C.N#Cc1ccc(F)cc1	430 ± 4	26 ± 4

---

Start: CCCC=N
C=C.C=CN	266 ± 2	117 ± 1  (loss of ethylene)
CC/C=C/N	288 ± 2	8 ± 1  ([1,3] hydrogen shift)
CCC1CN1	326 ± 9	66 ± 1
C=CC.C=N	331 ± 2	119 ± 1  (loss of propene)
NC1CCC1	406 ± 2	38 ± 1
C#N.CCC	426 ± 2	34 ± 1  (loss of hydrogen cyanide)

---

Start: N=C(Cl)Cc1ccc(N)cc1
Cl.N#CCc1ccc(N)cc1	169 ± 3	19 ± 3  (loss of hydrogen chloride)
N=C(Cl)CC1=CCC(=N)C=C1	338 ± 3	113 ± 3  (hydrogen shift)
N=C(Cl)/C=C1/C=CC(N)=CC1	400 ± 3	114 ± 3  (hydrogen shift)
Cc1ccc(N)cc1.N#CCl	420 ± 3	99 ± 3

---

Start: CP(C)CC(=N)C1CCC1
C=C(N)C1CCC1.C=PC	181 ± 3	144 ± 3
CC/C=C\C(=N)CP(C)C	313 ± 9	-18 ± 3
CP1CNC(C2CCC2)C1	399 ± 9	-3 ± 3
C1CCC1.CP(C)CC#N	423 ± 3	31 ± 3
C1CCC1.CP(C)C=C=N	431 ± 3	137 ± 3

---

Start: CC(=O)CCC=N
C=C1CCC(N)O1	181 ± 2	10 ± 2
CC1(O)CC=CN1	185 ± 2	-1 ± 2
CC1(O)CCC=N1	190 ± 2	-19 ± 2
CC1=CCC(N)O1	290 ± 2	2 ± 2
C=C(O)CCC=N	293 ± 2	41 ± 2  ([1,3] hydrogen shift)
C/C(O)=C/CC=N	314 ± 2	35 ± 2  ([1,3] hydrogen shift)
CC1CCC(=N)O1	331 ± 2	-37 ± 2
C.O=C1CCC=N1	359 ± 2	9 ± 2  (loss of methane)
NC1CCC(=O)C1	372 ± 2	-40 ± 2
CC/C=N\C(C)=O	388 ± 2	-4 ± 2
C.N=CCC=C=O	400 ± 2	117 ± 2  (loss of methane)
C#N.CCC(C)=O	423 ± 2	43 ± 2  (loss of hydrogen cyanide)